Calculated reaction energies (gas phase, electronic energies; products apart; from a machine-learned potential, ±0.4 kcal/mol)

CC(=O)OC1CC=CC(=O)C1

| product | reaction energy (kcal/mol) | kind |
|---|---|---|
| CC(=O)O.O=C1C=CCC=C1 | +11.2 | loss of acetic acid |
| C[C@@H]1O[C@H]2C=C[C@@H](O1)C(=O)C2 | +30.0 |  |
| C=CC=C=O.C=COC(C)=O | +52.9 | retro-[4+2] cycloaddition |
| C=C=O.O=C1C=CCC(O)C1 | +40.3 | loss of ketene |
| CC(=O)O[C@@]12CC[C@@H]1C(=O)C2 | +30.5 |  |
| C=C(C/C=C\C=O)OC(C)=O | +30.4 |  |
| CC(=O)OC1C=CC=C(O)C1 | +10.6 | [1,5] hydrogen shift |